Computed reactant, transition state and product (gas phase, no zero-point energy; from a machine-learned potential, ±0.7 kcal/mol)

C[C@@H]1C[C@H]2C[C@@H]1O2 → C=CC(C)CC=O

17
reactant, positions in Å
C -1.531 -1.012 -0.830
C -0.692 -0.338 0.239
C -0.410 1.167 -0.037
C 1.117 1.081 -0.113
C 1.488 0.239 1.116
C 0.774 -0.799 0.240
O 1.312 -0.114 -0.934
H -2.519 -0.555 -0.892
H -1.665 -2.073 -0.616
H -1.048 -0.913 -1.800
H -1.138 -0.487 1.222
H -0.837 1.496 -0.984
H -0.753 1.828 0.758
H 1.686 1.943 -0.446
H 2.556 0.056 1.177
H 1.054 0.498 2.080
H 0.987 -1.863 0.267

17
transition state, 52.2 kcal/mol above the reactant
C -1.425 -1.114 -0.861
C -0.764 -0.358 0.285
C -0.441 1.111 -0.029
C 1.108 1.125 -0.195
C 1.541 0.152 0.927
C 0.554 -0.910 0.683
O 1.442 0.541 -1.369
H -2.422 -0.721 -1.055
H -1.514 -2.177 -0.635
H -0.819 -1.001 -1.759
H -1.433 -0.388 1.157
H -0.935 1.469 -0.931
H -0.696 1.774 0.799
H 1.470 2.161 -0.136
H 2.575 -0.171 0.821
H 1.414 0.630 1.910
H 0.727 -1.966 0.840

17
product, -6.9 kcal/mol relative to the reactant
C -0.959 -1.084 -1.078
C -0.679 -0.364 0.243
C -0.551 1.155 0.088
C 0.605 1.631 -0.759
C 1.549 -0.372 1.456
C 0.490 -0.995 0.944
O 0.814 1.265 -1.891
H -1.829 -0.654 -1.574
H -1.163 -2.138 -0.889
H -0.112 -1.008 -1.754
H -1.554 -0.526 0.884
H -1.462 1.533 -0.386
H -0.480 1.623 1.071
H 1.267 2.388 -0.299
H 2.338 -0.926 1.944
H 1.668 0.703 1.416
H 0.438 -2.076 1.027

Changing bonds at start, saddle and product (Å; atoms numbered as listed): C4–C5 1.54, 1.55, 3.13; C6–O7 1.46, 2.66, 3.64


C[C@@H]1CO[C@@H]2C=C1OP2F → C/C=C1\C=CP(F)O1.C=O (retro-[4+2] cycloaddition)

18
reactant, positions in Å
C -0.341 0.116 -2.170
C 0.556 0.289 -0.959
C 0.638 -1.039 -0.059
O -0.414 -1.230 0.886
C -0.835 -0.088 1.693
C -1.181 0.908 0.613
C 0.059 1.176 0.118
O 1.033 1.381 1.101
P 0.545 0.787 2.567
F 1.569 -0.422 2.722
H -0.457 1.055 -2.707
H -1.328 -0.247 -1.889
H 0.100 -0.611 -2.850
H 1.573 0.531 -1.265
H 0.574 -1.903 -0.717
H 1.598 -1.025 0.452
H -1.630 -0.463 2.329
H -1.984 0.645 -0.057

18
transition state, 14.5 kcal/mol above the reactant
C -0.318 0.185 -2.197
C 0.564 0.408 -0.996
C 0.667 -1.220 -0.000
O -0.259 -1.444 0.900
C -0.949 0.088 1.793
C -1.198 0.828 0.634
C 0.076 1.087 0.132
O 1.017 1.366 1.110
P 0.524 0.824 2.596
F 1.464 -0.439 2.767
H -0.475 1.113 -2.746
H -1.289 -0.213 -1.909
H 0.150 -0.527 -2.874
H 1.614 0.570 -1.214
H 0.551 -1.835 -0.895
H 1.690 -1.120 0.367
H -1.714 -0.433 2.351
H -2.036 0.625 -0.011

18
product, -31.6 kcal/mol relative to the reactant
C -0.521 0.434 -2.216
C 0.433 0.938 -1.184
C 0.654 -2.241 -0.190
O -0.466 -2.482 -0.566
C -0.832 0.640 2.204
C -0.968 0.508 0.876
C 0.196 0.959 0.133
O 1.145 1.488 0.999
P 0.812 1.300 2.587
F 1.540 -0.101 2.887
H -0.759 1.221 -2.930
H -1.448 0.073 -1.779
H -0.080 -0.390 -2.777
H 1.388 1.325 -1.517
H 1.515 -2.302 -0.873
H 0.869 -1.952 0.849
H -1.578 0.359 2.931
H -1.824 0.086 0.374

Changing bonds at start, saddle and product (Å; atoms numbered as listed): C2–C3 1.61, 1.91, 3.34; O4–C5 1.46, 1.90, 4.19